Calculated reactions, lowest barriers found (gas phase, electronic energies; reactants and products apart; from a machine-learned potential)

{
 "reactant": "C=CC(=C)OC.O=C(C[SiH3])OO",
 "reactions_kcal_mol": [
  {
   "product": "C=CC1(OC)CO1.O=C(O)C[SiH3]",
   "barrier": 16.1,
   "reaction_energy": -45.6,
   "error": 0.9
  },
  {
   "product": "CO/C(C)=C/C[SiH2]CC(=O)OO",
   "barrier": 34.1,
   "reaction_energy": -31.1,
   "error": 0.8,
   "type": "addition"
  },
  {
   "product": "C/C=C(/C[SiH2]CC(=O)OO)OC",
   "barrier": 48.5,
   "reaction_energy": -28.9,
   "error": 0.8,
   "type": "addition"
  }
 ]
}

* * *

{
 "reactant": "C=CN(C)C.O=C(O)CC(=O)OO",
 "reactions_kcal_mol": [
  {
   "product": "CN(C)C(CO)OC(=O)CC(=O)O",
   "barrier": 9.8,
   "reaction_energy": -72.1,
   "error": 0.9
  }
 ]
}

* * *

{
 "reactant": "CC(=O)O.CC(=O)OO",
 "reactions_kcal_mol": [
  {
   "product": "CC(=O)OC(C)(O)OO",
   "barrier": 18.4,
   "reaction_energy": 2.4,
   "error": 0.4,
   "type": "addition"
  },
  {
   "product": "CC(=O)OOC(C)=O.O",
   "barrier": 38.9,
   "reaction_energy": 2.8,
   "error": 0.4
  }
 ]
}

* * *

{
 "reactant": "CC(=O)O.O=C(O)CCC(=O)OO",
 "reactions_kcal_mol": [
  {
   "product": "CC(O)(O)OC(=O)CCC(=O)OO",
   "barrier": 13.0,
   "reaction_energy": 2.0,
   "error": 0.5,
   "type": "addition"
  },
  {
   "product": "CC(=O)OOC(=O)CCC(=O)O.O",
   "barrier": 39.0,
   "reaction_energy": 2.3,
   "error": 0.5
  },
  {
   "product": "CC(=O)OC(=O)CCC(=O)O.OO",
   "barrier": 46.2,
   "reaction_energy": 15.6,
   "error": 0.5
  }
 ]
}

* * *

{
 "reactant": "CC(=O)O.O=C(CF)OO",
 "reactions_kcal_mol": [
  {
   "product": "CC(=O)OC(O)(CF)OO",
   "barrier": 12.4,
   "reaction_energy": -0.6,
   "error": 0.7,
   "type": "addition"
  },
  {
   "product": "CC(O)(O)OOC(=O)CF",
   "barrier": 34.8,
   "reaction_energy": 0.6,
   "error": 0.7,
   "type": "addition"
  },
  {
   "product": "CC(=O)OOC(=O)CF.O",
   "barrier": 37.6,
   "reaction_energy": 2.5,
   "error": 0.7
  },
  {
   "product": "C=C(O)OC(O)(CF)OO",
   "barrier": 43.0,
   "reaction_energy": 26.6,
   "error": 0.7,
   "type": "addition"
  },
  {
   "product": "CC(O)(O)O/C(=C\\F)OO",
   "barrier": 47.2,
   "reaction_energy": 27.7,
   "error": 0.7,
   "type": "addition"
  }
 ]
}

* * *

{
 "reactant": "CS(=O)CC(=O)OO.N",
 "reactions_kcal_mol": [
  {
   "product": "CS(=O)CC(N)=O.OO",
   "barrier": 31.9,
   "reaction_energy": -2.9,
   "error": 0.6
  },
  {
   "product": "CS(=O)CC(N)(O)OO",
   "barrier": 37.8,
   "reaction_energy": -6.6,
   "error": 0.6,
   "type": "addition"
  },
  {
   "product": "CS(N)(O)CC(=O)OO",
   "barrier": 41.3,
   "reaction_energy": 38.9,
   "error": 0.6,
   "type": "addition"
  }
 ]
}